Computed barriers and reaction energies (gas phase, no zero-point energy; products apart; closed-shell steps only; from a machine-learned potential, ±0.6 kcal/mol)

C=C[C@@:1]([C@H](C)CC)([SiH3:2])[SH:3] → C=C[C@H:1]([C@H](C)CC)[SiH2:2][SH:3] (rearrangement): broken C1–S3, Si2–H4; formed C1–H4, Si2–S3; barrier 55.7 kcal/mol   reaction energy -27.0 kcal/mol

CC[C@H:3]([C@:2]([SiH3])(S)C=[CH2:1])[CH3:4] → CC[CH:3]=[CH2:4].[SiH3]/[C:2](S)=C/[CH3:1] (fragmentation): broken C2–C3, C4–H5; formed C1–H5; barrier 58.3 kcal/mol   reaction energy 17.2 kcal/mol

C[C@@H]([C@]([SiH3])(S)[CH:2]=[CH2:1])[CH2:3]C → C[C@H]1[C@]([SiH3])(S)[C@@H:2]([CH3:1])[C@@H:3]1C (rearrangement): broken C3–H4; formed C1–H4, C2–C3; barrier 93.8 kcal/mol   reaction energy -5.0 kcal/mol